Isomers, calculated energies in kcal/mol (gas phase, no zero-point energy; best shapes found; ±0.6 kcal/mol)

CN(C)C(=O)CC#N  0
C/N=C(\CC#N)OC  18
C/N=C(\C=C=N)OC  39
C=NC1(OC)CC1=N  69

CC1=NC=NCCO1  0
[C-]#[N+]C1(C)NCCO1  14
CC12N=CN1CCO2  17
CC1=NCN1CC=O  22
C=COC1(C)N=CN1  30